Calculated barriers for different R in [R]C(O)COP(=O)(O)O (gas phase, electronic energies; products apart; closed-shell steps only; lowest routes found; from a machine-learned potential, ±0.8 kcal/mol)

R = isopropenyl: C=C(C)C(O)COP(=O)(O)O → C=C(C)C=O.COP(=O)(O)O

| R | barrier (kcal/mol) | reaction energy (kcal/mol) |
|---|---|---|
| oxiranyl | 94 | 22 |
| isopropyl | 113 | 20 |
| isopropenyl | 111 | 16 |
| dimethylphosphino | 98 | 21 |
| 4-chlorophenyl | 109 | 17 |
| trimethylsilyl | 91 | 25 |
| 2-hydroxyethyl | 101 | 19 |